Loss of acetaldehyde: 10 computed examples (electronic energies, gas phase; products apart; closed-shell steps only)

reaction energy, barrier in kJ/mol
C[C@H](O)N1C(=N)[C@H]1C | CC1N=C1N.CC=O | 47 ± 2 | 109 ± 2
C=C(O)[C@H](O)[C@@H](C)O | C/C(O)=C/O.CC=O | 62 ± 1 | 172 ± 1
C=C(O)[C@H](O)[C@@H](C)O | C/C(O)=C\O.CC=O | 82 ± 1 | 175 ± 1
CC(O)N1CCN=C1CF | CC=O.FCC1=NCCN1 | 64 ± 3 | 210 ± 3
C=C=C(O)OCC | CC#CO.CC=O | 60 ± 1 | 216 ± 1
C[C@H](O)N1C(=N)[C@H]1C | CC1NC1=N.CC=O | 68 ± 2 | 216 ± 2
C=CO/C(C)=C(/C)NC | C=C=C(C)NC.CC=O | 86 ± 3 | 272 ± 3
C#CC(C)(C)C(C)OC(=N)Br | CC(C)=C=CC(=N)Br.CC=O | 46 ± 3 | 295 ± 3
C[C@@H](C(=O)C=O)[C@H](C)O | CC=O.CCC(=O)C=O | 59 ± 2 | 364 ± 2
C[C@@H](N)[C@H](S)[C@H](C)O | CC(N)CS.CC=O | 77 ± 2 | 401 ± 2